Calculated reactions, lowest barriers found (electronic energies, gas phase; closed-shell steps only; machine-learned potential, ±0.7 kcal/mol)

CB1OCCN1N=C(C)C

| product | barrier (kcal/mol) | reaction energy (kcal/mol) |
|---|---|---|
| C[BH-]1[O+]=CCN1N=C(C)C | 83.0 | +58.5 |